[1,3] hydrogen shift: 15 computed examples (electronic energies, gas phase; closed-shell steps only; machine-learned potential)

(barrier, reaction energy; kJ/mol)
O=S1(=O)CCC=C1CCO | O=S1(O)=CCC=C1CCO | 285 ± 3 | 188 ± 3
CN(CCF)C(=O)C[SiH3] | CN(CCF)/C(O)=C/[SiH3] | 246 ± 3 | 88 ± 3
O=C=C(/C=C\O)C/N=C/O | O=C=C(/C=C\O)CNC=O | 150 ± 3 | -54 ± 3
CC#CCC(=O)N(C)CCCO | CC#C/C=C(/O)N(C)CCCO | 243 ± 4 | 94 ± 4
CNC(=O)C#CCl | C/N=C(/O)C#CCl | 191 ± 2 | 50 ± 2
CN(C)C(=O)CC(F)F | CN(C)/C(O)=C\C(F)F | 256 ± 3 | 105 ± 3
CC(=O)NCC(=O)N(C)CC#N | CC(=O)N/C=C(\[O-])[NH+](C)CC#N | 311 ± 4 | 189 ± 4
CN(CCl)C(=O)CS(C)=O | [CH2-][S+](O)CC(=O)N(C)CCl | 213 ± 3 | 125 ± 3
CN(CCl)C(=O)CS(C)=O | CN(CCl)/C([O-])=C/[S+](C)O | 189 ± 3 | 61 ± 3
CCC(=O)C(N)C(C)C | C/C=C(\O)C(N)C(C)C | 307 ± 3 | 51 ± 3
CN(Cc1cccs1)C(=O)CCC(=O)O | CN(Cc1cccs1)/C(O)=C/CC(=O)O | 279 ± 4 | 94 ± 4
CNC(=N)OC1=NOCO1 | C/N=C(/N)OC1=NOCO1 | 223 ± 3 | 11 ± 3
CN(C)C(=O)CC(N)=O | CN(C)C(=O)CC(=N)O | 205 ± 3 | 60 ± 3
CN(C)C(=O)CBr | CN(C)/C(O)=C\Br | 251 ± 2 | 114 ± 2
CNC(C)(C)C(C)C(O)=S | CNC(C)(C)C(C)C(=O)S | 139 ± 3 | 1 ± 3